Lowest calculated barriers found (electronic energies, gas phase; products in contact; ±0.7 kcal/mol)

reactant: NC([O-])/C=C\c1ccco1
product: NC(C=O)[CH-]c1ccco1
reaction energy: 3 kcal/mol
barrier: 24 kcal/mol

reactant: NC([O-])/C=C\c1ccco1
product: N.O=C/C=C\c1[c-]cco1
reaction energy: 14 kcal/mol
barrier: 31 kcal/mol

reactant: NC([O-])/C=C\c1ccco1
product: NC1C=CO/C1=C/C=C/[O-]
reaction energy: -4 kcal/mol
barrier: 45 kcal/mol

reactant: NC([O-])/C=C\c1ccco1
product: N.[O-]/C=C/C=C1/C=C=CO1
reaction energy: 16 kcal/mol
barrier: 73 kcal/mol